[1,3] hydrogen shift: 15 computed examples (gas phase, no zero-point energy; closed-shell steps only; machine-learned potential)

barrier, reaction energy in kcal/mol
- N#C[C@@](N)(S)C[C@@H]1CO1 → N#C[C@@]([NH3+])([S-])C[C@@H]1CO1: 27.9 ± 0.6, +16.3 ± 0.6
- N#C[C@@](N)(S)C[C@H]1CO1 → N#C[C@@]([NH3+])([S-])C[C@H]1CO1: 34.7 ± 0.6, +16.0 ± 0.6
- C=C/C(OC)=C(/N)S → C=C/C(OC)=C(/[NH3+])[S-]: 35.6 ± 0.6, +18.5 ± 0.6
- C/C=C(/NCON)PN → C/C=C(/[NH2+]CON)[P-]N: 52.9 ± 0.6, +33.1 ± 0.6
- C/N=N/C[SiH3] → C/N=[NH+]/C[SiH2-]: 56.5 ± 0.4, +42.8 ± 2.0
- C/N=N/C[N+](=O)[O-] → C/N=N/C=[N+](\[O-])O: 60.5 ± 0.5, +9.3 ± 0.5
- CCC(=S)/N=N/C → C=NNC(=S)CC: 62.8 ± 0.5, -14.3 ± 0.5
- C=C1NC[C@@H](C)[C@@H](C)[C@H]1Br → CC1=NC[C@@H](C)[C@@H](C)[C@H]1Br: 63.3 ± 0.7, -5.1 ± 0.7
- C/N=N/COC(C)=O → CN/N=C/OC(C)=O: 64.5 ± 0.6, +1.4 ± 0.6
- CP1CCCC(=O)C1 → CP1C=C(O)CCC1: 66.0 ± 0.6, +7.7 ± 0.6
- C=C(P)C(=O)/N=C\C → C/C=N\C(=O)C(C)=P: 67.0 ± 0.6, -2.7 ± 0.6
- C=C(P)CSC(=C)C#N → C=C(C#N)SCC(C)=P: 67.5 ± 0.6, -3.1 ± 0.6
- CCC(N)(C#N)CCl → CCC([NH3+])(C#N)[CH-]Cl: 69.7 ± 0.6, +65.3 ± 0.6
- C=CC(N)CCC → C=[C-]C([NH3+])CCC: 70.2 ± 0.5, +69.1 ± 0.5
- O=CC1CNC(O)=C=N1 → O=CC1CN=C(O)C=N1: 73.3 ± 0.6, -48.7 ± 0.6